Lowest calculated barriers found (gas phase, no zero-point energy; ±0.02 eV)

Reactant: CCP(C)/N=C/N
Product: CCP(C)NC=N
Reaction energy: +0.01 eV
Barrier: 1.92 eV